Isomers by computed energy, kcal/mol (gas phase, electronic energies; best shapes found; ±0.8 kcal/mol)

| isomer | energy |
|---|---|
| NC1(SC(=O)C(Cl)=C=O)CC1 | 0.0 |
| C=C(N)CC(=C=O)C(=S)OCl | 30.3 |
| NC1(SC(=C=C=O)OCl)CC1 | 61.2 |